Calculated reactions, lowest barriers found (gas phase, no zero-point energy; reactants and products apart; closed-shell steps only)

{"reactant": "N=CC1(N)NCO1", "reactions_kcal_mol": [{"product": "C=O.N=CC(=N)N", "barrier": 33, "reaction_energy": -2, "error": 1, "type": "retro-[2+2] cycloaddition"}, {"product": "C=N.N=CC(N)=O", "barrier": 40, "reaction_energy": -11, "error": 1, "type": "retro-[2+2] cycloaddition"}]}

{"reactant": "CCCC/N=C(\\C)N", "reactions_kcal_mol": [{"product": "CCCCNC(C)=N", "barrier": 44, "reaction_energy": -2, "error": 1, "type": "[1,3] hydrogen shift"}, {"product": "C=CC.C=NC(C)N", "barrier": 66, "reaction_energy": 35, "error": 1, "type": "loss of propene"}, {"product": "C=C([NH3+])[N-]CCCC", "barrier": 74, "reaction_energy": 50, "error": 1, "type": "[1,3] hydrogen shift"}, {"product": "C=NC(=C)N.CCC", "barrier": 81, "reaction_energy": 31, "error": 1}, {"product": "C.CCCCN=C=N", "barrier": 95, "reaction_energy": 19, "error": 1, "type": "loss of methane"}, {"product": "C[C-]([NH3+])N1CCC1C", "barrier": 107, "reaction_energy": 82, "error": 1}]}

{"reactant": "C[Si@@H]1OCO[C@](F)(Cl)O1", "reactions_kcal_mol": [{"product": "C[SiH](Cl)OCOC(=O)F", "barrier": 26, "reaction_energy": -14, "error": 1}, {"product": "C[SiH](F)OCOC(=O)Cl", "barrier": 32, "reaction_energy": -22, "error": 1}]}

{"reactant": "CCC#CCC.CN/C=C\\ON", "reactions_kcal_mol": [{"product": "CCC#C[C@@H](C)[C@@H](CNC)ON", "barrier": 87, "reaction_energy": -22, "error": 1, "type": "addition"}]}

{"reactant": "C#CC(=S)CO.C#CC(N)CS", "reactions_kcal_mol": [{"product": "NC(CS)C1=CSC(CO)=C=C1", "barrier": 21, "reaction_energy": -43, "error": 1, "type": "[4+2] cycloaddition"}, {"product": "NC(CS)C1=CC=C=C(CO)S1", "barrier": 24, "reaction_energy": -41, "error": 1, "type": "[4+2] cycloaddition"}]}

{"reactant": "C#CCCC(=C=C)OC(=O)O", "reactions_kcal_mol": [{"product": "C#CCCC(=O)C=C.O=C=O", "barrier": 29, "reaction_energy": -32, "error": 1, "type": "loss of carbon dioxide"}, {"product": "C#CCCC#CCOC(=O)O", "barrier": 40, "reaction_energy": -2, "error": 1, "type": "[3,3] sigmatropic shift"}, {"product": "C#CCCC(O)=C=C.O=C=O", "barrier": 44, "reaction_energy": -6, "error": 1, "type": "loss of carbon dioxide"}, {"product": "C#C[C@@H]1C[C@]1(C=C)OC(=O)O", "barrier": 49, "reaction_energy": -7, "error": 1}, {"product": "C#CCC=C=C=C.O=C(O)O", "barrier": 55, "reaction_energy": 19, "error": 1}]}

{"reactant": "CCC1CCC=C1Cl", "reactions_kcal_mol": [{"product": "C=C.ClC1=CCCC1", "barrier": 61, "reaction_energy": 27, "error": 1, "type": "loss of ethylene"}, {"product": "CC.ClC1=CCC=C1", "barrier": 80, "reaction_energy": 20, "error": 2, "type": "loss of ethane"}, {"product": "C[C@@H]1[C@H]2CCC[C@@]12Cl", "barrier": 82, "reaction_energy": 6, "error": 2}, {"product": "CCC1(Cl)C=CCC1", "barrier": 82, "reaction_energy": -2, "error": 2}, {"product": "Cl[C@H]1[C@H]2CC[C@@H]1CC2", "barrier": 115, "reaction_energy": -11, "error": 1}]}

{"reactant": "CCCC(C)C1(C)N(C)N1C", "reactions_kcal_mol": [{"product": "CCCC(C)/C(C)=[N+](\\C)[N-]C", "barrier": 45, "reaction_energy": 13, "error": 1, "type": "ring opening"}, {"product": "C=N[C@@](C)(NC)[C@H](C)CCC", "barrier": 58, "reaction_energy": -24, "error": 1}]}

{"reactant": "BC=C=C(F)C(NP)NCC", "reactions_kcal_mol": [{"product": "[BH2-]=CC1=C(F)C(NCC)[NH+]=[PH2]1", "barrier": 20, "reaction_energy": -9, "error": 1, "type": "ring closure (ring of 5)"}, {"product": "[BH2-]=C/C=C(\\F)C(NCC)[NH+]=P", "barrier": 22, "reaction_energy": 5, "error": 2, "type": "[1,5] hydrogen shift"}, {"product": "CCNC(NP)/C(F)=C1\\BC1", "barrier": 44, "reaction_energy": 2, "error": 1}, {"product": "BC=C=C(F)/C=N\\CC.NP", "barrier": 64, "reaction_energy": 16, "error": 1}]}

{"reactant": "CC=C=C(F)CCN", "reactions_kcal_mol": [{"product": "C=C(F)/C=C/C.C=N", "barrier": 45, "reaction_energy": 5, "error": 1}, {"product": "CC1C=C(F)CCN1", "barrier": 63, "reaction_energy": -30, "error": 1}, {"product": "C=CC#CCCN.F", "barrier": 66, "reaction_energy": 9, "error": 1, "type": "loss of hydrogen fluoride"}, {"product": "C=CC(F)=C=CC.N", "barrier": 67, "reaction_energy": 13, "error": 1, "type": "loss of ammonia"}, {"product": "CC=C=C=CCN.F", "barrier": 68, "reaction_energy": 18, "error": 1, "type": "loss of hydrogen fluoride"}, {"product": "C[C@@H]1C=C(F)C[C@H]1N", "barrier": 97, "reaction_energy": -31, "error": 1}, {"product": "C=N.CC=C=C(C)F", "barrier": 104, "reaction_energy": 22, "error": 1}]}

{"reactant": "CS[C@@H]1C(=O)NC(=O)[C@@H]1SC", "reactions_kcal_mol": [{"product": "CS[C@@H]1C(=O)N=C(O)[C@@H]1SC", "barrier": 54, "reaction_energy": 16, "error": 1, "type": "[1,3] hydrogen shift"}, {"product": "C=S.CSC1C=C(O)NC1=O", "barrier": 56, "reaction_energy": 47, "error": 1}, {"product": "CSCC(SC)C(=O)N=C=O", "barrier": 108, "reaction_energy": 15, "error": 1}]}

{"reactant": "COC[C@@H]1C(=O)NC(=O)[C@H]1S", "reactions_kcal_mol": [{"product": "COC[C@@H]1C(=O)N=C(O)[C@H]1S", "barrier": 56, "reaction_energy": 17, "error": 1, "type": "[1,3] hydrogen shift"}, {"product": "COC[C@@H]1C(O)=NC(=O)[C@H]1S", "barrier": 56, "reaction_energy": 17, "error": 1, "type": "[1,3] hydrogen shift"}, {"product": "COC[C@H]1[C@@H]2S[C@@]1(O)NC2=O", "barrier": 63, "reaction_energy": 37, "error": 1}, {"product": "COCC1=C(O)NC(=O)C1S", "barrier": 82, "reaction_energy": 19, "error": 1, "type": "[1,3] hydrogen shift"}, {"product": "COCC(=C=O)C(S)C(N)=O", "barrier": 84, "reaction_energy": 31, "error": 1}, {"product": "CO/C=C/C(=O)N/C(O)=C\\S", "barrier": 86, "reaction_energy": 27, "error": 1}, {"product": "COCCC(S)C(=O)N=C=O", "barrier": 113, "reaction_energy": 17, "error": 1}]}